Easiest reactions found, calculated (gas phase, no zero-point energy; products apart; ±0.5 kcal/mol)

From CCSN1C=CO1
* CCS/N=C/C=O, barrier 3.5 kcal/mol; ΔE -60.6 kcal/mol  (ring opening)
* C1=NOC1.CC=S, barrier 39.6 kcal/mol; ΔE 5.2 kcal/mol